Easiest reactions found, calculated (electronic energies, gas phase; reactants and products apart; closed-shell steps only)

# CCS[C@@H]1CO[C@@H](C)O1
- C=COCC(O)SCC: barrier 67 ± 1 kcal/mol, ΔE 18 ± 1 kcal/mol
- C=COC(CO)SCC: barrier 69 ± 1 kcal/mol, ΔE 19 ± 1 kcal/mol
- CC=O.CCSC(C)=O: barrier 90 ± 1 kcal/mol, ΔE -2 ± 1 kcal/mol

# CNS[SiH2]O.CP(C)OC=N
- CNS[SiH](O)NCOP(C)C: barrier 36 ± 1 kcal/mol, ΔE -36 ± 1 kcal/mol
- CNS[SiH2]OC=N.CP(C)O: barrier 53 ± 1 kcal/mol, ΔE 1 ± 1 kcal/mol
- C.CNS[SiH2]OP(C)OC=N: barrier 57 ± 1 kcal/mol, ΔE -14 ± 1 kcal/mol

# N#CC1=NC1=N.N=CC1(O)CO1
- N#CC1=NC1=N.N=CC(=O)CO: barrier 21 ± 1 kcal/mol, ΔE -17 ± 1 kcal/mol

# ON=C=NC(Cl)N1CC1
- N#C/N=C(\Cl)N1CC1.O: barrier 46 ± 2 kcal/mol, ΔE -41 ± 1 kcal/mol
- O/N=C1\CN(CCl)C=N1: barrier 51 ± 1 kcal/mol, ΔE -52 ± 1 kcal/mol
- ClC(/N=C1/NO1)N1CC1: barrier 57 ± 1 kcal/mol, ΔE 7 ± 1 kcal/mol
- N#CN(O)CC/N=C/Cl: barrier 59 ± 1 kcal/mol, ΔE -24 ± 1 kcal/mol
- ON=C=NCC/N=C/Cl: barrier 64 ± 1 kcal/mol, ΔE -17 ± 1 kcal/mol
- O=N/C=N/C(Cl)N1CC1: barrier 71 ± 2 kcal/mol, ΔE 7 ± 1 kcal/mol

# CC[C@@]1(C)[C@H](C)SO[C@@H]1O
- CC[C@](C)(C=O)[C@H](C)SO: barrier 43 ± 1 kcal/mol, ΔE 6 ± 1 kcal/mol
- CCC(C)(C(C)=S)C(O)O: barrier 74 ± 2 kcal/mol, ΔE -3 ± 1 kcal/mol
- CC[C@@H](C)[C@H](C)SOC=O: barrier 85 ± 1 kcal/mol, ΔE -1 ± 1 kcal/mol
- CC[C@@]1(C)CCSO[C@@H]1O: barrier 92 ± 1 kcal/mol, ΔE -2 ± 1 kcal/mol

# C/N=C/C(C)C(C)=N
- C/C=C\NC.CC#N: barrier 37 ± 1 kcal/mol, ΔE 11 ± 1 kcal/mol
- C/C=C/NC.CC#N: barrier 37 ± 1 kcal/mol, ΔE 11 ± 1 kcal/mol
- C=C1N[C@@H](NC)[C@@H]1C: barrier 56 ± 1 kcal/mol, ΔE 15 ± 1 kcal/mol
- C=N[C@@H]1[C@H](C)[C@]1(C)N: barrier 58 ± 1 kcal/mol, ΔE 16 ± 1 kcal/mol
- C/C=C/NC.C=C=N: barrier 61 ± 1 kcal/mol, ΔE 39 ± 1 kcal/mol
- CN/C=C(/C)C(C)=N: barrier 62 ± 1 kcal/mol, ΔE -4 ± 1 kcal/mol
- C=C(N)C(C)/C=N/C: barrier 69 ± 1 kcal/mol, ΔE 3 ± 1 kcal/mol